Computed reactions, easiest found (electronic energies, gas phase; products apart)

reaction, barrier, reaction energy (kcal/mol)
C[C@]1(Br)C=CC[C@@H]1Cl >> Br.CC1=CC=CC1Cl  33.3 ± 0.6  19.2 ± 0.6
C[C@]1(Br)C=CC[C@@H]1Cl >> Br.C=C1C=CCC1Cl  38.4 ± 0.6  19.9 ± 0.6
C[C@]1(Br)C=CC[C@@H]1Cl >> Br.CC1=C(Cl)CC=C1  40.0 ± 0.6  16.0 ± 0.6
C[C@]1(Br)C=CC[C@@H]1Cl >> CC1(Br)C=CC=C1.Cl  54.2 ± 0.6  17.2 ± 0.6
C[C@]1(Br)C=CC[C@@H]1Cl >> C.ClC1C=CC=C1Br  81.3 ± 0.6  24.7 ± 0.6
C=C=C(C)C1(SC)CCN1 >> C=C/C(C)=C1\CCN1.C=S  40.6 ± 0.7  10.8 ± 0.7
C=C=C(C)C1(SC)CCN1 >> CC#CC.CSC1=CCN1  61.8 ± 0.7  26.4 ± 0.7
C=C=C(C)C1(SC)CCN1 >> CS[C@]12NC[C@H]1CC=C2C  106.7 ± 0.8  -31.9 ± 0.7
NCC(N)=C=C=S >> N=C(C=C=S)CN  46.1 ± 0.5  -2.1 ± 0.5
NCC(N)=C=C=S >> NC1(C=C=S)CN1  58.6 ± 2.1  17.6 ± 0.5
NCC(N)=C=C=S >> NC1=C=C(S)NC1  58.8 ± 0.5  18.9 ± 0.5
NCC(N)=C=C=S >> N/C=C(/N)C#CS  60.3 ± 0.5  13.6 ± 0.5
NCC(N)=C=C=S >> NC1(C#CS)CN1  64.6 ± 0.5  31.5 ± 0.5
NCC(N)=C=C=S >> C=N.NC#CC=S  65.1 ± 0.5  40.7 ± 0.5
NCC(N)=C=C=S >> NC1=CC(=S)NC1  80.5 ± 0.5  -36.4 ± 0.5
NCC(N)=C=C=S >> CN.N=C=C=C=S  109.9 ± 0.5  26.6 ± 0.5
C#COC(C)=C=C=C(C)C >> CC#CC(C=C=O)=C(C)C  20.6 ± 0.4  -52.4 ± 0.4
C#COC(C)=C=C=C(C)C >> CC(C)=C=C1C=[C-][O+]=C1C  24.4 ± 0.4  -2.3 ± 0.5
C#COC(C)=C=C=C(C)C >> C=C=C=C=C(C)C.C=C=O  40.3 ± 0.4  -7.1 ± 0.4